Calculated reactions, lowest barriers found (gas phase, electronic energies; relative to separate molecules; ±0.6 kcal/mol)

Reactions of C1=C2NCCC12.C[C@@H](N)[C@@H]1CO1

| product | barrier (kcal/mol) | reaction energy (kcal/mol) | kind |
|---|---|---|---|
| C[C@@H]([NH2+][C@]12[CH-][C@H]1CCN2)[C@@H]1CO1 | 11.1 | 4.9 | addition |

Reactions of OC1=N[C@@H]2O[C@@H]2O1

| product | barrier (kcal/mol) | reaction energy (kcal/mol) | kind |
|---|---|---|---|
| O=C/C=N\C(=O)O | 13.5 | -16.3 |  |
| O=C1N[C@@H]2O[C@@H]2O1 | 42.9 | -14.9 | [1,3] hydrogen shift |
| O=C=N[C@@H]1O[C@@H]1O | 56.6 | -2.5 |  |

Reactions of C/C=C/C(F)=C(/C)N

| product | barrier (kcal/mol) | reaction energy (kcal/mol) | kind |
|---|---|---|---|
| CC/C=C(/F)C(C)=N | 32.7 | 0.1 | [1,5] hydrogen shift |
| C[C-]1[NH2+]C(C)C=C1F | 51.7 | 42.4 | ring closure (ring of 5) |
| C=C(N)/C(F)=C\CC | 69.4 | 3.4 | [1,5] hydrogen shift |
| C=C(N)/C(F)=C/CC | 79.7 | 0.9 | [1,5] hydrogen shift |